Calculated relative energies of isomers, kcal/mol (gas phase, no zero-point energy; best shapes found; ±0.5 kcal/mol)

ClN1CCOC1  0
C=[N+]([O-])CCCl  12
ClCN1CCO1  24
ClCN1[CH-]C[OH+]1  116

CN(C=O)NS  0
CNNSC=O  9
CN1NSC1O  23
C/N=C/ONS  30